Isomers, calculated energies in kcal/mol (gas phase, no zero-point energy; best shapes found; machine-learned potential)

O=C1C=CCC1(O)C#CCl < CC1(C#CCl)OC=CC1=O < CC(O)=C=C(Cl)C=C=C=O < C#CC(=O)C1(C)O/C1=C/Cl < C#CC(=O)C(C)(O)C#CCl
0.0, 1.4 ± 0.7, 22.0 ± 0.7, 35.6 ± 0.7, 35.8 ± 0.7

C1CPCO1 < C=COCP < C/C=[O+]\[CH-]P
0.0, 19.2 ± 0.3, 60.9 ± 0.3

CC(Cl)C1=C(C=O)B1 < C[C@@H](Cl)[C@H]1BC1=C=O < BC(=C=C=O)C(C)Cl
0.0, 2.2 ± 0.6, 18.8 ± 0.6

CCC1(C(=O)F)CN1 < C=[NH+]/C(CC)=C(\[O-])F < CC[C@@]12CN1[C@@]2(O)F < CC[C@@]12N[C@@H]1[C@]2(O)F
0.0, 6.6 ± 0.6, 33.1 ± 0.6, 46.0 ± 0.6

BS/C=N/CC(N)=O < [BH3-][S+]=C=NCC(N)=O < [BH3-][S+]=C=NCC(=N)O < [BH3-][S+]=C=N/C=C(\[NH3+])[O-] < [BH3-][SH+]C1=NC1C(N)=O
0.0, 24.2 ± 0.6, 38.4 ± 0.6, 54.8 ± 0.6, 60.1 ± 0.6

CS(=O)C/C=C\C=C=O < CS(=O)/C=C/C=C\C=O < CS/C=C/[C@@H]1O[C@@H]1C=O < C[S+](O)/C=C/[C-]=C\C=O < C[S+](O)/[C-]=C/C=C\C=O
0.0, 1.0 ± 0.6, 3.2 ± 0.6, 36.3 ± 0.6, 38.8 ± 0.6